Lowest calculated barriers found (gas phase, electronic energies; reactants and products apart; closed-shell steps only; machine-learned potential)

reaction, barrier, reaction energy (eV)
CC(N)=C=C=C(S)Cl>>CC(N)=C=C=C=S.Cl,2.02 ± 0.02,+0.53 ± 0.03
CC(N)=C=C=C(S)Cl>>CC(N)=C=CC(=S)Cl,2.03 ± 0.03,-0.60 ± 0.02
CC(N)=C=C=C(S)Cl>>CC(=[NH2+])C=C=C([S-])Cl,2.04 ± 0.03,-0.13 ± 0.03
CC(N)=C=C=C(S)Cl>>CC(=N)C#CC(S)Cl,2.19 ± 0.03,-0.20 ± 0.02
CC(N)=C=C=C(S)Cl>>C=C(N)C#CC(S)Cl,2.54 ± 0.03,-0.06 ± 0.02
C[Si](C)(Cl)CCc1ccccc1>>C[Si@@]1(Cl)CCC2=C[C@H](C=CC2)C1,3.86 ± 0.04,+1.72 ± 0.04
CC1=CC1(O)S>>C/C=C/C(=O)S,1.50 ± 0.02,-2.01 ± 0.02
CC1=CC1(O)S>>C=C(C)C(=O)S,1.52 ± 0.02,-2.00 ± 0.02
CC1=CC1(O)S>>C=C(C)C(O)=S,1.61 ± 0.02,-1.95 ± 0.02
CC1=CC1(O)S>>CC1=CC1=O.S,1.63 ± 0.02,+0.23 ± 0.02
CC1=CC1(O)S>>C/C=C/C(O)=S,1.63 ± 0.02,-1.98 ± 0.02
CC1=CC1(O)S>>CC1=CC1=S.O,1.68 ± 0.02,+0.09 ± 0.02
CC1=CC1(O)S>>CC1(S)C=C1O,1.83 ± 0.02,+0.21 ± 0.02
C/C(F)=C(\N)Cl.NC1NN=CO1>>C[C@@](F)(C(=N)Cl)[C@@H]1NN[C@H](N)O1,1.43 ± 0.04,-0.68 ± 0.04
C/C(N)=C(/N=S)[C@@H]1C[C@@H]1O>>CC(=N)/C(=N\S)[C@@H]1C[C@@H]1O,0.20 ± 0.03,-0.03 ± 0.03
C/C(N)=C(/N=S)[C@@H]1C[C@@H]1O>>C/C(N)=C(/N=S)C(C)C=O,2.77 ± 0.09,-0.74 ± 0.03
C[C@@H]1O[C@@H](N)CC[SiH2]1>>CC(O)[SiH2]CCC=N,2.43 ± 0.02,+0.30 ± 0.02
C[C@@H]1O[C@@H](N)CC[SiH2]1>>CC[Si@H]1CC[C@H](N)O1,2.60 ± 0.03,-1.84 ± 0.02
C[C@@H]1O[C@@H](N)CC[SiH2]1>>CC(O)[SiH2]C/C=C/N,2.74 ± 0.03,+0.54 ± 0.02
C[C@@H]1O[C@@H](N)CC[SiH2]1>>C=C[SiH2]CCC(N)O,2.78 ± 0.02,+0.35 ± 0.02
C[C@@H]1O[C@@H](N)CC[SiH2]1>>CC[C@@H]1N[SiH2][C@H](C)O1,2.80 ± 0.02,-0.46 ± 0.02